Calculated reaction energies (gas phase, electronic energies; products apart; closed-shell steps only; machine-learned potential, ±0.7 kcal/mol)

From C=C1SC[C@@](C)(CS)[C@@H]1C
- C[C-]1C(C)C2(C)CS[S+]1C2: reaction energy 25 kcal/mol
- C=C1SC[C@H](C)[C@@H]1C.C=S: reaction energy 28 kcal/mol
From C/C=C(/C#N)C(N)(N)CC
- C=C.CCC(C#N)=C(N)N: reaction energy 13 kcal/mol
- C/C=C(/C#N)C(=N)CC.N: reaction energy 10 kcal/mol
From COC(=C(/C)O)/C(O)=C(/C)N
- CO/C(=C(\O)C(C)=N)C(C)O: reaction energy 0 kcal/mol